Calculated relative energies of isomers, kcal/mol (electronic energies, gas phase; best shapes found; from a machine-learned potential)

| isomer | energy |
|---|---|
| C/C(=N\O)C(C)(O)CO | 0.0 |
| C[C@@]1(NO)OC[C@]1(C)O | 18.8 ± 0.6 |
| C[C@H](N=O)[C@](C)(O)CO | 19.3 ± 0.6 |

| isomer | energy |
|---|---|
| O=C1CCC1C#[N+][O-] | 0.0 |
| C[C@H]1C(=O)[C@H]1C#[N+][O-] | 20.2 ± 0.6 |
| CCC(=O)C#CN=O | 28.7 ± 0.6 |
| C/C=C(/O)C#CN=O | 34.3 ± 0.6 |

| isomer | energy |
|---|---|
| C[C@H]1CC[C@H](S)O1 | 0.0 |
| CC(O)C/C=C/S | 11.5 ± 0.5 |
| CC(O)CCC=S | 11.9 ± 0.5 |
| C[C@H]1C[C@@H](CS)O1 | 17.9 ± 0.5 |

| isomer | energy |
|---|---|
| CC(=O)C(CF)[SiH](C)C | 0.0 |
| CC(=O)C(F)C[SiH](C)C | 1.1 ± 0.6 |
| C/C(O)=C(\CF)[SiH](C)C | 12.1 ± 0.6 |
| C=C(O)C(CF)[SiH](C)C | 13.2 ± 0.6 |

| isomer | energy |
|---|---|
| C=C1C(=O)[C@]2(C)C[C@H]12 | 0.0 |
| C=C(C)CC=C=C=O | 9.5 ± 0.3 |
| C#C/C(O)=C(\C)C=C | 11.1 ± 0.3 |
| C#CC(=O)C1(C)CC1 | 12.1 ± 0.3 |

| isomer | energy |
|---|---|
| Fc1c(Br)c[s+]c(S)c1[S-] | 0.0 |
| FC1=C(Br)CSC(=S)C1=S | 1.8 ± 0.7 |
| FC1=C2SSC2SC=C1Br | 5.1 ± 0.7 |
| C=C(Br)C1(F)SC(=S)C1=S | 13.0 ± 0.7 |
| FC1=C2S[C@]23SC[C@@]1(Br)S3 | 40.1 ± 0.7 |
| FC1=C2SC1(Br)CSC2=S | 40.4 ± 0.7 |
| FC1=C([S-])C(=S)[S+]=CC1Br | 42.8 ± 2.1 |
| FC1=C([S-])C2=[S+]CC1(Br)S2 | 55.5 ± 2.1 |

| isomer | energy |
|---|---|
| CC1(C)CC(C(=O)O)=N[SiH2]1 | 0.0 |
| C=C(C)[SiH2]NC(=C)C(=O)O | 6.6 ± 0.7 |
| C=C(C)[SiH2]/N=C(/C)C(=O)O | 12.3 ± 0.7 |
| C=C(C)[SiH2]/N=C1\CC1(O)O | 63.5 ± 0.7 |

| isomer | energy |
|---|---|
| ClC1=NC=CC1 | 0.0 |
| C=C1CN=C1Cl | 26.2 ± 0.4 |
| ClC1=N[C@@H]2C[C@H]12 | 43.6 ± 0.4 |
| Cl[C@]12C[C@H]1C=N2 | 50.1 ± 0.4 |

| isomer | energy |
|---|---|
| C/C(C=O)=C\CC#N | 0.0 |
| C=CC(C=O)CC#N | 5.4 ± 0.6 |
| C=CC(O)/C=C/C#N | 14.2 ± 0.6 |
| C=C1[C@@H]2CC(=N)O[C@H]12 | 31.0 ± 0.6 |
| C=C1[C@H](CC#N)[C@@H]1O | 33.2 ± 0.6 |
| C=C=NCC1=CC1O | 72.9 ± 0.6 |

| isomer | energy |
|---|---|
| C=C(S)C(C)N=C=O | 0.0 |
| C/C=C(/S)CN=C=O | 2.0 ± 0.6 |
| C[C@H]1C[C@@]1(S)OC#N | 33.5 ± 0.6 |